Calculated reactions (gas phase, no zero-point energy; relative to separate molecules)

From O=C[SiH2]Cl.ON1C(=S)C1S
* O[C@H](ON1C(=S)[C@H]1S)[SiH2]Cl, barrier 137 ± 3 kJ/mol

From CSC(C)(S)CCl
* CC(=S)CCl.CS, barrier 170 ± 2 kJ/mol
* C=C(CCl)SC.S, barrier 259 ± 2 kJ/mol
* C=C(S)CCl.CS, barrier 271 ± 9 kJ/mol
* CCC(=S)SC.Cl, barrier 279 ± 2 kJ/mol
* CC(C)(CCl)SS, barrier 329 ± 2 kJ/mol
* CCl.CSC(C)=S, barrier 334 ± 9 kJ/mol

From C/C=N\SC.C=CO/N=C/C
* C=CN(SC)C(C)O/N=C/C, barrier 161 ± 3 kJ/mol